Computed reactions, easiest found (gas phase, electronic energies; products apart; closed-shell steps only; ±3 kJ/mol)

# C=C1CC=C(CC=O)C1(O)F

| product | barrier (kJ/mol) | reaction energy (kJ/mol) |
|---|---|---|
| C=C1CC=C(CC=O)C1=O.F | 144 | 10 |
| C[C@]12CC=C(CC=O)[C@@]1(F)O2 | 277 | 64 |
| C=C1C[C@H]2OCC=C2[C@@]1(O)F | 292 | 53 |
| C=C1C=C[C@]2(C[C@@H]2O)[C@@]1(O)F | 293 | 65 |
| C=C1C=CC(CC=O)=C1F.O | 311 | 81 |

# CC1CCC=CN1CBr

| product | barrier (kJ/mol) | reaction energy (kJ/mol) |
|---|---|---|
| C=C/C=N/CBr.C=CC | 264 | 182 |
| C=CCCC/C=N/CBr | 295 | 96 |
| CC1CCCC=[N+]1[CH-]Br | 351 | 159 |
| C/C=C\CC/C=N/CBr | 360 | 78 |
| C/C=C/C/C=C\NCBr | 365 | 78 |

# CC(C)C(C)C(C)(C)F

| product | barrier (kJ/mol) | reaction energy (kJ/mol) |
|---|---|---|
| CC(C)=C(C)C(C)C.F | 253 | 65 |